Reactions found by calculation (gas phase, no zero-point energy; from a machine-learned potential, ±0.03 eV)

N/[CH:4]=C\[CH2:3][CH:2]([SiH3])C=[CH2:1] → N[CH:4](C=[CH2:3])[CH2:1]/C=[CH:2]/[SiH3] ([3,3] sigmatropic shift): broken C2-C3; formed C1-C4; ΔE = 0.09 eV; activation energy 1.86 eV

N/[CH:5]=[CH:4]\C[CH:2](C=[CH2:1])[SiH3:3] → N[C@@H:5]1[CH2:1]C=[CH:2]C[C@H:4]1[SiH3:3] (rearrangement): broken C2-Si3; formed C1-C5, Si3-C4; ΔE = -0.83 eV; activation energy 2.33 eV